Addition: 10 computed examples (gas phase, no zero-point energy; relative to separate molecules; closed-shell steps only; from a machine-learned potential, ±4 kJ/mol)

reaction energy, barrier in kJ/mol
- C/C(S)=C1\CP1.C=C(C)SCBr → C[C@@H](C[C@](C)(S)C1=PC1)SCBr: -82, 113
- CSC#CBr.OC1CC1=C=S → CS/C=C(\Br)OC1CC1=C=S: -154, 180
- FC1=C(F)C1.N=C1CC(O)O1 → O[C@@H]1C[C@@H](N[C@]2(F)C=C2F)O1: -91, 157
- OC1=C(O)ON1.S=C1CN=CO1 → O=C1ON[C@@]1(O)[C@@H]1NCC(=S)O1: -223, 27
- CC1(C#N)CC1.NNCNCF → CC1(C(=N)N(N)CNCF)CC1: -50, 221
- O=C=CC(F)=S.O[C@@H]1C[C@@]1(O)S → O=C(/C=C(/F)S)O[C@@]1(S)C[C@H]1O: -121, 1
- C=C/C=N/C.CC([SiH3])ON → CN/C=C\CCC([SiH3])ON: -70, 212
- C=NOCC=S.CC(C)NS → CC(C)N(S)CNOCC=S: -32, 193
- C=C(S)N=N.NO[C@@H]1N[C@@H]1O → N/N=C(/S)CO[C@H]1N[C@H]1ON: -64, 136
- C/C=N/OC.Nc1[nH]ncc1O → CCN(OC)C1(O)C=NNC1=N: 11, 166